Lowest calculated barriers found (gas phase, electronic energies; products apart, ions in contact)

reaction, barrier, reaction energy (kcal/mol)
CS[C@H](N)[C@@H](C)[C@@H](C)F>>CS.C[C@@H](F)[C@H](C)C=N,47.3 ± 0.6,+19.0 ± 0.6
CS[C@H](N)[C@@H](C)[C@@H](C)F>>C=C[C@H](C)[C@@H](N)SC.F,61.1 ± 0.6,+16.4 ± 0.6
CS[C@H](N)[C@@H](C)[C@@H](C)F>>CS/C=C(/C)C(C)F.N,71.9 ± 0.6,+13.9 ± 0.6
CS[C@H](N)[C@@H](C)[C@@H](C)F>>C[NH2+][C@@H]([S-])[C@@H](C)[C@@H](C)F,73.8 ± 0.6,+20.0 ± 0.6
CS[C@H](N)[C@@H](C)[C@@H](C)F>>CS[C@H]([NH3+])[C-](C)[C@@H](C)F,81.2 ± 0.6,+79.7 ± 0.6
CS[C@H](N)[C@@H](C)[C@@H](C)F>>CCC(C)F.CSC=N,104.8 ± 0.6,+14.9 ± 0.6
CCC=[OH+]>>CC1C[OH+]1,34.6 ± 0.2,+19.8 ± 0.2
CCC=[OH+]>>C=C.C=[OH+],38.6 ± 0.2,+32.5 ± 0.2
CCC=[OH+]>>CC(C)=[OH+],45.0 ± 0.2,-13.1 ± 0.2
CCC=[OH+]>>C/C=C\[OH2+],63.9 ± 0.2,+20.0 ± 0.2
CCC=[OH+]>>[OH2+]C1CC1,65.5 ± 0.2,+24.5 ± 0.2
CCC=[OH+]>>C=C[OH+]C,74.3 ± 0.3,+26.1 ± 0.2
CCC=[OH+]>>CCC#[O+].[H][H],85.3 ± 0.2,+20.4 ± 0.2
CC(=O)OC(C)Cl>>CC(=O)Cl.CC=O,41.6 ± 0.5,+20.1 ± 0.5
CC(=O)OC(C)Cl>>C=COC(C)=O.Cl,48.9 ± 0.5,+21.2 ± 0.5
CC(=O)OC(C)Cl>>C=CCl.CC(=O)O,55.5 ± 0.5,+19.0 ± 0.5
CC(=O)OC(C)Cl>>C=C(O)OC(C)Cl,75.4 ± 0.5,+25.8 ± 0.5
CC(=O)OC(C)Cl>>CC(=O)OCCCl,77.0 ± 0.5,+3.3 ± 0.5
CC/N=C(/C=C/F)C(C)S>>CCN[C@]1(/C=C/F)S[C@@H]1C,53.0 ± 0.7,+1.6 ± 0.7
CC/N=C(/C=C/F)C(C)S>>CC=S.CCN=C=CCF,54.3 ± 0.8,+28.2 ± 0.7
CC/N=C(/C=C/F)C(C)S>>C/C=C(/C=C/F)\N=C\C.S,59.8 ± 0.7,+12.6 ± 0.7
CC/N=C(/C=C/F)C(C)S>>C=C.CC(S)C(=N)/C=C/F,64.4 ± 0.7,+19.1 ± 0.7
CC/N=C(/C=C/F)C(C)S>>CC/N=C1\[C@H](C)S[C@H]1CF,65.5 ± 0.7,-7.2 ± 0.7
CC/N=C(/C=C/F)C(C)S>>C=CS.CCN=C=CCF,74.1 ± 0.7,+30.9 ± 0.7